Ring closure (ring of 4): 6 computed examples (gas phase, electronic energies; ±0.5 kcal/mol)

reaction energy, barrier in kcal/mol
F/C=C/C=C/CCl → F[C@H]1C=C[C@@H]1CCl: +9.4, 39.5
C/C=C(\C=C\NC)CCC → CCCC1=C[C@H](NC)[C@@H]1C: +13.4, 41.6
C#C/C=C/C=C/[SiH3] → C#C[C@H]1C=C[C@@H]1[SiH3]: +16.2, 45.4
CC(C)/C=C/C=C/C1CO1 → CC(C)[C@H]1C=C[C@@H]1[C@@H]1CO1: +12.9, 45.9
CS/C=C/C=C\O → CS[C@H]1C=C[C@H]1O: +11.3, 47.2
CC#C/C=C/C=C\Cl → CC#C[C@H]1C=C[C@H]1Cl: +15.2, 51.1